Computed reactions, easiest found (electronic energies, gas phase; products apart; closed-shell steps only; machine-learned potential)

# CC1=C(N)[SiH2]S1
1. CC(=C=[NH2+])[SiH2][S-]; activation energy 46.8 ± 0.4 kcal/mol, energy change 28.2 ± 0.4 kcal/mol
2. C=C1S[SiH2]C1=N.[H][H]; activation energy 68.4 ± 0.4 kcal/mol, energy change 36.5 ± 0.4 kcal/mol  (loss of hydrogen)
3. CC1(C=N)[SiH2]S1; activation energy 73.3 ± 0.4 kcal/mol, energy change 6.7 ± 0.4 kcal/mol
4. C.N=C=C1[SiH2]S1; activation energy 105.0 ± 0.6 kcal/mol, energy change 37.7 ± 0.4 kcal/mol  (loss of methane)

# O=C(C=S)/C=N\C1CC1
1. O/C(C=S)=C\N=C1CC1; activation energy 37.0 ± 0.6 kcal/mol, energy change 2.7 ± 0.6 kcal/mol  ([1,5] hydrogen shift)
2. O=C(C=S)C1CCC=N1; activation energy 41.4 ± 0.7 kcal/mol, energy change -30.4 ± 0.6 kcal/mol  ([1,3] shift of a group)
3. [O-]C(=C=NC1CC1)C=[SH+]; activation energy 47.6 ± 2.1 kcal/mol, energy change 23.0 ± 0.7 kcal/mol  ([1,4] hydrogen shift)
4. OC(=C=S)/C=N\C1CC1; activation energy 66.8 ± 2.2 kcal/mol, energy change 12.4 ± 0.6 kcal/mol  ([1,3] hydrogen shift)
5. OC(=C=NC1CC1)C=S; activation energy 75.3 ± 0.7 kcal/mol, energy change 4.3 ± 0.6 kcal/mol  ([1,3] hydrogen shift)

# C=C1CC(=S)C(O)N1
1. CC(=N)CC(=S)C=O; activation energy 46.8 ± 0.6 kcal/mol, energy change 2.1 ± 0.6 kcal/mol
2. C=C1CC(=S)C=N1.O; activation energy 54.3 ± 0.6 kcal/mol, energy change 6.7 ± 0.6 kcal/mol  (loss of water)
3. CC1=[NH+]C(O)=C([S-])C1; activation energy 63.6 ± 0.6 kcal/mol, energy change 6.9 ± 0.6 kcal/mol  ([1,4] hydrogen shift)
4. C=C1C[C@@]2(S)[C@@H](O)N12; activation energy 77.5 ± 0.6 kcal/mol, energy change 41.2 ± 0.6 kcal/mol

# CC(C)(C)/C=C/C(O)c1ccncc1
1. CC(C)(C)C=C=Cc1ccncc1.O; activation energy 79.3 ± 1.0 kcal/mol, energy change 18.5 ± 1.0 kcal/mol  (loss of water)
2. CC(C)(C)/C=C/C(O)=C1/C=CN=CC1; activation energy 88.5 ± 1.0 kcal/mol, energy change 20.5 ± 1.0 kcal/mol  (hydrogen shift)

# N[C@@H]1O[C@@H](O)OCC1=O
1. NC(OC=O)C(=O)CO; activation energy 39.2 ± 0.6 kcal/mol, energy change -8.1 ± 0.6 kcal/mol
2. NC(O)C(=O)COC=O; activation energy 41.1 ± 0.6 kcal/mol, energy change -9.2 ± 0.6 kcal/mol
3. N=CC(=O)COC(O)O; activation energy 66.3 ± 0.6 kcal/mol, energy change 7.3 ± 0.7 kcal/mol
4. N[C@@H]1O[C@@H]2OC[C@@]1(O)O2; activation energy 66.6 ± 0.6 kcal/mol, energy change 1.8 ± 0.6 kcal/mol
5. N/C=C(\O)COC(=O)O; activation energy 66.7 ± 0.6 kcal/mol, energy change -15.3 ± 0.6 kcal/mol
6. NC1=C(O)COC(O)O1; activation energy 78.7 ± 0.6 kcal/mol, energy change 3.9 ± 0.6 kcal/mol  ([1,3] hydrogen shift)

# CC(=O)O/C=C\C(O)CC#N
1. CC=O.N#CC/C(O)=C\C=O; activation energy 60.5 ± 0.8 kcal/mol, energy change 23.6 ± 0.8 kcal/mol  (loss of acetaldehyde)
2. C=C=O.N#CCC(O)CC=O; activation energy 68.2 ± 0.8 kcal/mol, energy change 27.2 ± 0.8 kcal/mol  (loss of ketene)
3. C=COC(C)=O.N#C/C=C/O; activation energy 75.2 ± 0.9 kcal/mol, energy change 21.9 ± 0.8 kcal/mol
4. CC(=O)OC=C=CCC#N.O; activation energy 80.2 ± 0.8 kcal/mol, energy change 30.1 ± 0.8 kcal/mol  (loss of water)
5. CC(=O)O/C=C\C1CC(=N)O1; activation energy 81.4 ± 0.8 kcal/mol, energy change 13.4 ± 0.8 kcal/mol

# NSC(=S)OCC1CC1
1. C=C1CC1.NSC(=O)S; activation energy 55.5 ± 0.6 kcal/mol, energy change 24.9 ± 0.6 kcal/mol
2. C=CCCOC(=S)SN; activation energy 61.5 ± 0.6 kcal/mol, energy change -4.9 ± 0.6 kcal/mol
3. OCC1CC1.[NH+]#S#C[S-]; activation energy 63.9 ± 0.6 kcal/mol, energy change 65.9 ± 0.7 kcal/mol
4. C=C(C)COC(=S)SN; activation energy 74.6 ± 2.1 kcal/mol, energy change -7.1 ± 0.6 kcal/mol
5. NSC=S.O=CC1CC1; activation energy 76.4 ± 0.6 kcal/mol, energy change 15.6 ± 0.6 kcal/mol
6. C=C1CC1.NSC(O)=S; activation energy 77.1 ± 0.6 kcal/mol, energy change 27.4 ± 0.6 kcal/mol

# OC/C=C\C(F)(F)F
1. OCC(F)C=C(F)F; activation energy 68.6 ± 0.6 kcal/mol, energy change 11.8 ± 0.6 kcal/mol  ([1,3] shift of a group)
2. FC(F)(F)CC1CO1; activation energy 69.5 ± 0.6 kcal/mol, energy change 5.5 ± 0.6 kcal/mol
3. F.FC1(F)C=CCO1; activation energy 69.7 ± 0.6 kcal/mol, energy change -1.5 ± 0.6 kcal/mol  (loss of hydrogen fluoride)
4. C=CC(O)C(F)(F)F; activation energy 72.0 ± 0.6 kcal/mol, energy change -3.5 ± 0.6 kcal/mol  ([1,3] shift of a group)
5. C=C=CC(F)(F)F.O; activation energy 74.0 ± 0.6 kcal/mol, energy change 20.8 ± 0.6 kcal/mol  (loss of water)
6. F.OCC=C=C(F)F; activation energy 84.6 ± 0.6 kcal/mol, energy change 45.3 ± 0.6 kcal/mol  (loss of hydrogen fluoride)